Calculated relative energies of isomers, kJ/mol (gas phase, electronic energies; best shapes found)

isomer,energy
C=N/C=C/C/C(C)=C/C,0
C=NC[C@H]1CC(=C)[C@H]1C,39 ± 3
C=C[C@]1(C)C[C@@H]1CN=C,45 ± 3

isomer,energy
C=C[C@]12CC[C@H](C)[C@H]1S2,0
C=CC1(S)C=C(C)CC1,24 ± 3
C=C1CC[C@]2(S)[C@@H](C)[C@H]12,46 ± 3
C=CC(=S)/C=C(/C)CC,72 ± 3

isomer,energy
CC/N=C/OCC(=O)O,0
CCN(C=O)OC(C)=O,87 ± 3
CCN1OC(=O)CC1O,99 ± 3
C=C(O)ON(C=O)CC,183 ± 3

isomer,energy
C=CC1CN1C(=C)C=O,0
C=C=CC/N=C(/C)C=O,6 ± 3
C=CC1CN1C(C)=C=O,40 ± 3

isomer,energy
CC(C)CC(=O)C(=O)O,0
CC(C)/C=C(\O)C(=O)O,13 ± 2
CC1CC(=O)C(O)(O)C1,24 ± 2
CC(C)/C=C(/O)C(=O)O,29 ± 2
CC(C)CC1(O)OC1=O,123 ± 2
CC(C)/C=C1/OC1(O)O,207 ± 2

isomer,energy
C=N/C=N\C,0
C=NC1CN1,49 ± 2
C=[N+]1[N-]C1C,189 ± 1
CN1C2CN21,205 ± 1
CN1[C-]2C[NH+]21,375 ± 1

isomer,energy
C[C@H]1C[C@H](O)CN1C,0
CC1CN(C)CCO1,16 ± 2
C=CN(C)CC(C)O,52 ± 2
C/C=[N+](\C)CC(C)[O-],220 ± 3

isomer,energy
O=C(O)C(=O)CCc1ccccc1,0
O=C(O)C1=CCC2=CC=CCC2O1,111 ± 2
O=C(O)C1=CCC2(C=CC=CC2)O1,123 ± 2

isomer,energy
CC1=NSCC2=C1CO2,0
C=C1OC=C1/C(C)=N/S,75 ± 9
C=C1OC/C1=C(\C)N=S,108 ± 9
CC1=[N+]([S-])CC2=C1CO2,114 ± 9

isomer,energy
CNC(=O)/C=N/O,0
C/N=C(O)/C=N/O,71 ± 2
CN/C(O)=C\N=O,111 ± 2
CNC(O)=C=NO,190 ± 2